Calculated reactions, lowest barriers found (gas phase, no zero-point energy; reactants and products apart; closed-shell steps only)

From C=C/C=N/CP.CC(C)N(C)F
→ CC(C)N(F)CC/C=C\NCP: energy change -84 ± 4 kJ/mol   barrier 214 ± 4 kJ/mol  (addition)

* * *

From S=C(Cl)ON1OS1
→ O=C(Cl)SON=S: energy change -222 ± 2 kJ/mol   barrier 63 ± 2 kJ/mol

* * *

From C=N/N=C(\N)C(=O)C(C)=O
→ C=NN1C(=N)C(=O)C1(C)O: energy change 74 ± 3 kJ/mol   barrier 252 ± 3 kJ/mol
→ C#[N+]N/C(N)=C(\[O-])C(C)=O: energy change 226 ± 9 kJ/mol   barrier 275 ± 3 kJ/mol  ([1,3] hydrogen shift)
→ C=N/N=C(\N)C(=O)C(=C)O: energy change 14 ± 3 kJ/mol   barrier 314 ± 3 kJ/mol  ([1,3] hydrogen shift)

* * *

From COC1CC(=S)C(C)=C1C
→ C=O.CC1=CCC(=S)C1C: energy change 85 ± 3 kJ/mol   barrier 224 ± 3 kJ/mol  (loss of formaldehyde)
→ CO[C@@]12CC(=S)[C@]1(C)[C@H]2C: energy change 151 ± 3 kJ/mol   barrier 252 ± 3 kJ/mol
→ CC1=C(C)C(=S)C=C1.CO: energy change 89 ± 3 kJ/mol   barrier 258 ± 3 kJ/mol  (loss of methanol)
→ COC1=C(C)C(C)=C(S)C1: energy change 30 ± 3 kJ/mol   barrier 273 ± 3 kJ/mol  ([1,5] hydrogen shift)
→ COC1C=C(S)C(C)=C1C: energy change 53 ± 3 kJ/mol   barrier 273 ± 3 kJ/mol  ([1,3] hydrogen shift)
→ COSC1=C(C)C(C)=CC1: energy change 64 ± 3 kJ/mol   barrier 349 ± 3 kJ/mol  ([1,5] shift of a group)

* * *

From CC[C@@]1(O)[SiH2][C@H]1N
→ CCC(=[SiH-])C=[NH2+].O: energy change 21 ± 2 kJ/mol   barrier 255 ± 2 kJ/mol  (loss of water)
→ CCC1=C(N)[SiH2]1.O: energy change 4 ± 2 kJ/mol   barrier 281 ± 2 kJ/mol  (loss of water)
→ CCC(=O)[SiH2]CN: energy change -113 ± 2 kJ/mol   barrier 284 ± 2 kJ/mol

* * *

From C/C=C(\C=S)C(C)CO
→ C/C=C(\C=S)CC.C=O: energy change 80 ± 3 kJ/mol   barrier 208 ± 3 kJ/mol  (loss of formaldehyde)
→ C[C@@H]1CO[C@H](C)[C@H]1C=S: energy change -31 ± 3 kJ/mol   barrier 247 ± 3 kJ/mol
→ C=C(CO)/C(=C/C)CS: energy change 23 ± 3 kJ/mol   barrier 264 ± 3 kJ/mol
→ C=C(C)/C(C=S)=C/C.O: energy change 46 ± 3 kJ/mol   barrier 297 ± 3 kJ/mol  (loss of water)

* * *

From [SiH3]C1CN=C(Cl)O1
→ O=C(Cl)N1CC1[SiH3]: energy change 24 ± 2 kJ/mol   barrier 210 ± 2 kJ/mol  ([1,3] shift of a group)
→ O=C(Cl)/N=C\C[SiH3]: energy change -45 ± 2 kJ/mol   barrier 241 ± 2 kJ/mol
→ [SiH2-]C1C[NH+]=C(Cl)O1: energy change 225 ± 2 kJ/mol   barrier 289 ± 2 kJ/mol  ([1,4] hydrogen shift)
→ O/C(Cl)=N\CC=[SiH2]: energy change 110 ± 2 kJ/mol   barrier 311 ± 2 kJ/mol

* * *

From C=C/C(SC)=C(\O)CC
→ C/C=C(/SC)C(=O)CC: energy change -34 ± 3 kJ/mol   barrier 103 ± 3 kJ/mol  ([1,5] hydrogen shift)
→ CCC(=O)C1(SC)CC1: energy change -13 ± 3 kJ/mol   barrier 248 ± 9 kJ/mol
→ C/C=C(/SC)C1(O)CC1: energy change 56 ± 3 kJ/mol   barrier 299 ± 3 kJ/mol
→ C=CC(=C=CC)SC.O: energy change 118 ± 3 kJ/mol   barrier 359 ± 3 kJ/mol  (loss of water)
→ CC/C(O)=C1/CCCS1: energy change -69 ± 3 kJ/mol   barrier 395 ± 3 kJ/mol

* * *

From CSCCN=S.OCC=S
→ CSC/C=N/SSCCO: energy change -205 ± 9 kJ/mol   barrier 16 ± 9 kJ/mol  (addition)

* * *

From C=C1C=C(C)C(N)C1=S
→ CC(=C=S)/C=C(/C)C=N: energy change 85 ± 3 kJ/mol   barrier 303 ± 3 kJ/mol
→ C=C1C=C(C)C(=S)C1N: energy change -18 ± 3 kJ/mol   barrier 381 ± 3 kJ/mol  ([1,5] hydrogen shift)

* * *

From C/N=C(/F)SCl.COC(N)CN
→ C/N=C(/F)SNCC(N)OC.Cl: energy change -15 ± 4 kJ/mol   barrier 131 ± 4 kJ/mol

* * *

From C=C(F)C(=O)S.O=C=S
→ C=C(F)C(=S)OC(=O)S: energy change 75 ± 3 kJ/mol   barrier 131 ± 3 kJ/mol  (addition)
→ C=C(F)C(=S)OC(O)=S: energy change 108 ± 3 kJ/mol   barrier 150 ± 3 kJ/mol  (addition)
→ O=C1OC(S)=C(F)CS1: energy change 52 ± 3 kJ/mol   barrier 166 ± 3 kJ/mol  ([4+2] cycloaddition)
→ O=C1CC(F)=C(S)OS1: energy change 118 ± 3 kJ/mol   barrier 220 ± 9 kJ/mol  ([4+2] cycloaddition)
→ FC1=C(S)OC(=S)OC1: energy change 135 ± 3 kJ/mol   barrier 234 ± 3 kJ/mol  ([4+2] cycloaddition)